Computed barriers for different R in [R]C#N with pyrrole (addition) (gas phase, no zero-point energy; relative to separate molecules; closed-shell steps only; lowest routes found; from a machine-learned potential, ±0.6 kcal/mol)

R = isopropyl: CC(C)C#N.c1cc[nH]c1 → CC(C)/C=N/C1C=CN=C1

| R | barrier (kcal/mol) | reaction energy (kcal/mol) |
|---|---|---|
| isopropyl | 67.3 | 21.6 |
| methyl | 69.1 | 22.0 |
| ethynyl | 68.9 | 19.3 |
| dimethylphosphino | 64.0 | 24.6 |
| hydroxymethyl | 66.0 | 15.4 |
| H | 66.2 | 19.6 |